Easiest reactions found, calculated (gas phase, electronic energies; reactants and products apart; closed-shell steps only; from a machine-learned potential, ±0.5 kcal/mol)

Reactant: O/C(Cl)=C(/F)Br
Product: O=C(Cl)C(F)Br
Reaction energy: -20 kcal/mol
Barrier: 57 kcal/mol

Reactant: O/C(Cl)=C(/F)Br
Product: Cl.O=C=C(F)Br
Reaction energy: 23 kcal/mol
Barrier: 57 kcal/mol

Reactant: O/C(Cl)=C(/F)Br
Product: O/C(Br)=C(/F)Cl
Reaction energy: 0 kcal/mol
Barrier: 88 kcal/mol

Reactant: C=C=C/C=C/C.C=NB(C)CC
Product: C=NB(C)CCC(=C)/C=C\CC
Reaction energy: -32 kcal/mol
Barrier: 57 kcal/mol

Reactant: CC[C@H]([C@@H](C)N)C(C)(C)Cl
Product: C/C=C(\CC)C(C)(C)Cl.N
Reaction energy: 10 kcal/mol
Barrier: 66 kcal/mol